Substituent effects on [R]CCS(C)=O ([1,3] hydrogen shift), calculated (electronic energies, gas phase; lowest routes found)

R = fluoro: CS(=O)CCF → [CH2-][S+](O)CCF

barrier, kJ/mol
CCS(C)=O → [CH2-][S+](O)CC: 207 ± 2
CS(=O)CCF → [CH2-][S+](O)CCF: 210 ± 2
CS(=O)CCBr → [CH2-][S+](O)CCBr: 209 ± 2
CC(=O)CCS(C)=O → [CH2-][S+](O)CCC(C)=O: 215 ± 2
C=CCCS(C)=O → C=CCC[S+]([CH2-])O: 208 ± 2
CS(=O)CCCl → [CH2-][S+](O)CCCl: 209 ± 2
CS(=O)CCS(C)=O → [CH2-][S+](O)CCS(C)=O: 211 ± 2
CS(=O)CCC=O → [CH2-][S+](O)CCC=O: 214 ± 2
Cc1ccc(CCS(C)=O)cc1 → [CH2-][S+](O)CCc1ccc(C)cc1: 208 ± 4
CS(=O)CCC#N → [CH2-][S+](O)CCC#N: 211 ± 2
CS(=O)CCC(=O)O → [CH2-][S+](O)CCC(=O)O: 210 ± 2
CS(=O)CCN → [CH2-][S+](O)CCN: 212 ± 2
CS(=O)CCCC(=O)O → [CH2-][S+](O)CCCC(=O)O: 209 ± 3
CS(=O)CCc1cccs1 → [CH2-][S+](O)CCc1cccs1: 212 ± 3